Computed reactant, transition state and product (gas phase, no zero-point energy; ±0.8 kcal/mol)

CCC/N=C(/CC(F)(F)F)OC → CCCN/C(=C/C(F)(F)F)OC ([1,3] hydrogen shift)

Start (Å)
C 1.31 -2.18 0.45
C 0.66 -0.82 0.43
O 0.87 -0.15 1.60
C -0.27 0.44 2.22
N 0.06 -0.43 -0.61
C -0.43 0.93 -0.71
C 0.75 -3.08 1.52
F 1.15 -2.75 2.75
F 1.14 -4.35 1.32
F -0.59 -3.08 1.53
C -0.45 1.36 -2.17
C -0.97 2.77 -2.35
H 1.15 -2.66 -0.51
H 2.38 -2.08 0.64
H -0.15 0.29 3.29
H -0.33 1.51 2.01
H -1.19 -0.05 1.89
H 0.19 1.63 -0.14
H -1.44 0.99 -0.31
H -1.07 0.65 -2.72
H 0.56 1.27 -2.58
H -0.34 3.49 -1.82
H -0.99 3.06 -3.40
H -1.99 2.87 -1.96

Saddle point (Å), 57.7 kcal/mol above the start
C 1.22 -2.04 0.56
C 0.50 -0.81 0.87
O 0.36 -0.32 2.09
C -0.76 0.55 2.34
N 0.03 -0.36 -0.26
C -0.32 1.01 -0.63
C 1.06 -3.19 1.47
F 1.68 -3.06 2.67
F 1.55 -4.32 0.93
F -0.24 -3.42 1.76
C -0.28 1.16 -2.14
C -0.74 2.54 -2.58
H 0.51 -1.46 -0.67
H 2.25 -1.87 0.28
H -0.90 0.53 3.42
H -0.55 1.56 2.01
H -1.64 0.16 1.84
H 0.36 1.72 -0.16
H -1.33 1.24 -0.28
H -0.91 0.38 -2.58
H 0.74 0.97 -2.48
H -0.11 3.32 -2.16
H -0.70 2.63 -3.67
H -1.77 2.72 -2.27

Product (Å), 6.6 kcal/mol from the start
C 1.17 -2.09 0.80
C 0.33 -1.06 0.61
O -0.43 -0.60 1.64
C -1.83 -0.55 1.38
N 0.14 -0.41 -0.60
C 0.28 1.05 -0.62
C 1.16 -2.89 2.05
F 1.60 -2.21 3.13
F 1.96 -3.95 1.92
F -0.06 -3.36 2.38
C -0.23 1.61 -1.93
C -0.06 3.12 -2.00
H 0.66 -0.86 -1.34
H 1.88 -2.37 0.05
H -2.28 -0.22 2.31
H -2.07 0.15 0.58
H -2.20 -1.54 1.12
H 1.32 1.35 -0.46
H -0.29 1.45 0.21
H -1.28 1.34 -2.04
H 0.30 1.14 -2.76
H 0.99 3.40 -1.92
H -0.43 3.52 -2.94
H -0.60 3.61 -1.19

Bond lengths, start to saddle to product (Å; atoms in order): C1–H13 1.09, 1.53, 2.52; N5–H13 2.48, 1.27, 1.01